Calculated reactions and barriers (electronic energies, gas phase; relative to separate molecules; products apart, ions in contact; closed-shell steps only)

reactant: C=C1CN1[C:2]#[N:3].CC(Br)CO[NH2:1]
product: C=C1CN1[C:2]([NH:1]OCC(C)Br)=[NH:3]
bonds: broken N1-H4; formed N1-C2, H4-N3
barrier: 189 ± 4 kJ/mol
reaction energy: -95 ± 4 kJ/mol

* * *

reactant: CBCC[O:1][CH3:2].F[SiH2:3]C1CC1
product: CBCC[O:1][SiH:3](F)C1CC1.[CH4:2]
bonds: broken O1-C2, Si3-H4; formed O1-Si3, C2-H4
barrier: 270 ± 4 kJ/mol
reaction energy: -208 ± 3 kJ/mol

* * *

reactant: S=C(Cl)/C(=N/[NH2:1])[NH:2][SH:3]
product: S=C(Cl)C(N=[NH:1])=[NH:2].[SH2:3]
bonds: broken N1-H4, N2-S3; formed S3-H4
barrier: 178 ± 2 kJ/mol
reaction energy: 94 ± 2 kJ/mol

reactant: N/N=C(\NS)[C:1](=S)[Cl:2]
product: N/N=C(\NS)[C:1]#[S+].[Cl-:2]
bonds: broken C1-Cl2
barrier: 196 ± 2 kJ/mol
reaction energy: 125 ± 2 kJ/mol

* * *

reactant: CO[C@@:1]1([N:2]=[NH:3])C=[CH:4]C[C@@H]1C
product: CO[C:1]1=C[CH2:4]CC1C.[N:2]#[N:3]
bonds: broken C1-N2, N3-H5; formed C4-H5
barrier: 53 ± 3 kJ/mol
reaction energy: -239 ± 3 kJ/mol

* * *

reactant: CCC([NH2:1])=[C:2]=NC
product: CCC(=[NH:1])/[CH:2]=N/C
bonds: broken N1-H3; formed C2-H3
barrier: 192 ± 2 kJ/mol
reaction energy: -82 ± 2 kJ/mol

reactant: C[N:2]=C=C(N)C[CH3:1]
product: C[NH+:2]1[C-]=C(N)C[CH2:1]1
bonds: broken C1-H3; formed C1-N2, N2-H3
barrier: 254 ± 2 kJ/mol
reaction energy: 129 ± 2 kJ/mol

* * *

reactant: Br[C:1]#C[N-]C1=[N:2]C[N+]#C1
product: Br[C:1]1=C=NC2=C=NC[N:2]21
bonds: formed C1-N2
barrier: 125 ± 9 kJ/mol
reaction energy: -68 ± 9 kJ/mol

reactant: BrC#C[N-]C1=[N:2][CH2:1][N+]#C1
product: BrC#C[N-]C1=C=N[CH:1]=[NH+:2]1
bonds: broken C1-H3; formed N2-H3
barrier: 169 ± 9 kJ/mol
reaction energy: -41 ± 9 kJ/mol